Computed reactions and their energies (gas phase, no zero-point energy; products apart; machine-learned potential)

{"reactant": "C=C(S)OC/C=N\\S", "reactions_kj_mol": [{"product": "C=C=S.OC/C=N\\S", "reaction_energy": 84, "error": 2}, {"product": "C=C([S-])OCCN=[SH+]", "reaction_energy": 147, "error": 9, "type": "[1,5] hydrogen shift"}, {"product": "S=C1CC(NS)CO1", "reaction_energy": -109, "error": 2}]}